Computed activation energies (electronic energies, gas phase; machine-learned potential, ±3 kJ/mol)

Start: CN[C@H](C)O[C@H](N)CBr
  C/C=N\C.NC(O)CBr   activation energy 183 kJ/mol
  CNC(C)O.N=CCBr   activation energy 254 kJ/mol